Calculated reactions, lowest barriers found (gas phase, no zero-point energy; products apart; closed-shell steps only; ±3 kJ/mol)

# C/C=C1\ONCC1C(C)=O

| product | barrier (kJ/mol) | reaction energy (kJ/mol) | kind |
|---|---|---|---|
| C=C=O.CCC1=CCNO1 | 265 | 124 | loss of ketene |
| C=NO/C(=C/C(C)=O)CC | 315 | 21 |  |